Lowest calculated barriers found (electronic energies, gas phase; products apart; closed-shell steps only; machine-learned potential, ±1 kcal/mol)

Reactions of COc1ccc(CSC(=O)CF)cc1
- C=C1C=CC(OC)=CC1OC(=S)CF: barrier 55.5 kcal/mol, reaction energy 40.3 kcal/mol
- C=O.O=C(CF)SCc1ccccc1: barrier 110.1 kcal/mol, reaction energy 13.7 kcal/mol